Computed reactions, easiest found (electronic energies, gas phase; relative to separate molecules; products apart, ions in contact; closed-shell steps only; machine-learned potential)

reaction, reaction energy, barrier (eV)
C/C=C1/C=CO1.SN1CCC1Cl >> CCC1([N+]2([S-])CCC2Cl)C=CO1  -0.52 ± 0.04  1.22 ± 0.10
C/C=C1/C=CO1.SN1CCC1Cl >> CCC1=C[C@H]([C@]2(Cl)CCN2S)O1  -1.48 ± 0.04  2.62 ± 0.10
C=C1SC(C)S1.OC(S)C#CP >> C[C@@H]1S[C@](C)(C(=C=P)[C@H](O)S)S1  -1.23 ± 0.04  1.22 ± 0.09
C=C1SC(C)S1.OC(S)C#CP >> C[C@@H]1S[C@](C)(C(P)=C=C(O)S)S1  -1.06 ± 0.04  1.72 ± 0.09
C=NC(NN)SP(C)Br >> C/N=C/SP(C)Br.N=N  0.73 ± 0.03  2.16 ± 0.03
C=NC(NN)SP(C)Br >> CP(Br)SC1NCNN1  -0.44 ± 0.03  2.41 ± 0.03
C=NC(NN)SP(C)Br >> C=NC(=S)NN.CPBr  0.67 ± 0.03  2.44 ± 0.03
C=NC(NN)SP(C)Br >> C=NC(=N)SP(C)Br.N  -0.68 ± 0.03  2.46 ± 0.03
C=NC(NN)SP(C)Br >> C=N.CP(Br)S/C=N\N  0.44 ± 0.03  2.72 ± 0.03
NC/C(O)=C1\NO1 >> N=C(O)C(=O)CN  -3.52 ± 0.02  0.53 ± 0.09
CNC#N.NC/C=N/F >> CN=C=NC(CN)NF  -0.25 ± 0.03  1.10 ± 0.03
CNC#N.NC/C=N/F >> CNC(=N)N(F)/C=C/N  -0.63 ± 0.03  1.68 ± 0.03
CNC#N.NC/C=N/F >> CN/C(F)=N/N=C/CN  -1.78 ± 0.03  2.52 ± 0.03
C=NC([SiH3])(Cl)C(C)=C=C=CC >> CC=C=C1CN=C([SiH3])C1(C)Cl  -1.23 ± 0.03  1.77 ± 0.03
C=NC([SiH3])(Cl)C(C)=C=C=CC >> C=N/C(Cl)=C(\C)C#CC(C)[SiH3]  -0.57 ± 0.03  2.18 ± 0.03
C=NC([SiH3])(Cl)C(C)=C=C=CC >> C=N[C@]1(Cl)[SiH2][C@@]1(C)C#CCC  0.19 ± 0.03  2.29 ± 0.03
C=NC([SiH3])(Cl)C(C)=C=C=CC >> C=N[C@]1(Cl)[SiH2][C@H](C)C=C=C1C  -0.49 ± 0.03  2.40 ± 0.03
CC(S)(C=N)C(=O)F >> C[C@]1(C(=O)F)S[C@@H]1N  -0.15 ± 0.02  1.01 ± 0.02
CC(S)(C=N)C(=O)F >> CC1(C=N)SC1=O.F  0.97 ± 0.02  1.88 ± 0.02
CC(S)(C=N)C(=O)F >> C[C@]1(C=N)S[C@@]1(O)F  0.71 ± 0.02  1.90 ± 0.02
CC(S)(C=N)C(=O)F >> CC1(S)C=NC1=O.F  1.26 ± 0.02  2.93 ± 0.03
CC(S)(C=N)C(=O)F >> CC(S)C(=O)F.[C-]#[NH+]  1.00 ± 0.02  3.20 ± 0.02
C[C@H]1CCPC[C@@]1(C)O >> CC1=CPCCC1C.O  0.60 ± 0.03  2.93 ± 0.03
C[C@H]1CCPC[C@@]1(C)O >> C=C1CPCCC1C.O  0.63 ± 0.03  3.13 ± 0.03
C[C@H]1CCPC[C@@]1(C)O >> CPCCC(C)C(C)=O  0.32 ± 0.03  3.62 ± 0.03
C[C@H]1CCPC[C@@]1(C)O >> C.CC1CCPCC1=O  0.28 ± 0.03  3.65 ± 0.03
C[C@H]1CCPC[C@@]1(C)O >> CCCCPCC(C)=O  0.36 ± 0.03  3.88 ± 0.03
CC(C)S.CSN=C=S >> CS/N=C(/S)SC(C)C  -0.43 ± 0.03  1.23 ± 0.03
CC(C)S.CSN=C=S >> CSNC(=S)SC(C)C  -0.80 ± 0.03  1.29 ± 0.03
O=CSNNP >> N=NP.OC=S  0.66 ± 0.02  1.30 ± 0.02
O=CSNNP >> N=N.POC=S  0.58 ± 0.02  1.61 ± 0.02
O=CSNNP >> N=NP.O=CS  0.62 ± 0.02  1.84 ± 0.02
O=CSNNP >> C1OPNNS1  -0.82 ± 0.02  2.16 ± 0.02
O=CSNNP >> N[NH+]=P.O=C[S-]  1.91 ± 0.09  2.21 ± 0.02
CC1C/C1=C/C#CF >> C=CC(=C)C=C=CF  -1.31 ± 0.02  2.08 ± 0.03
CC1C/C1=C/C#CF >> CC1=C(C=C=CF)C1  -0.12 ± 0.02  2.18 ± 0.02
CC1C/C1=C/C#CF >> C=CC/C=C\C#CF  -0.63 ± 0.02  3.03 ± 0.02
CC1C/C1=C/C#CF >> CC1C=C1C=C=CF  0.03 ± 0.02  3.29 ± 0.02
CC1C/C1=C/C#CF >> CC(F)=C=CC1=CC1  -0.14 ± 0.02  3.59 ± 0.02
O=C=C=C(O)SC1NS1 >> C1=NS1.O=C=CC(O)=S  0.25 ± 0.03  1.14 ± 0.03
O=C=C=C(O)SC1NS1 >> O=C=CC(=O)SC1NS1  -1.00 ± 0.03  1.37 ± 0.03
O=C=C=C(O)SC1NS1 >> O=C=C(C(O)=S)C1NS1  -1.12 ± 0.03  2.45 ± 0.03
O=C=C=C(O)SC1NS1 >> C1=NS1.O=C=C=C(O)S  1.21 ± 0.03  2.71 ± 0.03